Loss of methane, calculated barrier (gas phase, electronic energies; closed-shell steps only)

(barrier; kJ/mol)
CCC(C)(N)/N=C(\O)F | C.CC/C(N)=N\C(=O)F | 219 ± 3
C=C[C@H](C(=N)F)[C@@H](C)NC | C.C=CC(/C=N/C)C(=N)F | 363 ± 9
CC/C=C(\C)CC(C)P | C.CC/C=C(\C)CC=P | 380 ± 9
CCCS/C(C)=C/N | C.CCCS[C]C=N | 385 ± 2
CC/C(=C(/C)O)C(C)CC | C.CCC(=C=O)C(C)CC | 392 ± 2
C=C(C)C(C)(C)C(C)CS | C.C#CC(C)(C)C(C)CS | 508 ± 3